Calculated relative energies of isomers, kcal/mol (gas phase, no zero-point energy; best shapes found; from a machine-learned potential)

C=CC(=S)C(C)=O  0.0
C=CC(=S)C(=C)O  4.8 ± 0.5
C=C=C(S)C(C)=O  10.7 ± 0.5
CC1=[O+]CC=C1[S-]  14.5 ± 0.5
C=CC(=[SH+])C(=C)[O-]  43.7 ± 2.1